Calculated reactions, lowest barriers found (electronic energies, gas phase; relative to separate molecules; products apart, ions in contact)

reaction, barrier, reaction energy (kJ/mol)
C1SN=C2SC12.O=C1OC2CN12>>O=C1O[C@H]2CN2C2=NSC[C@@H]2S1  44 ± 4  -274 ± 4
CC(C)(C)C1=CCON=C1>>C=C/C(=C\N=O)C(C)(C)C  142 ± 3  +99 ± 3
CC(C)(C)C1=CCON=C1>>CC(C)(C)C1=CNOC=C1  209 ± 3  +45 ± 3
CC(C)(C)C1=CCON=C1>>CC(C)(C)/C(C=N)=C/C=O  238 ± 9  -102 ± 3
CC(C)(C)C1=CCON=C1>>CC(C)(C)C1=CN2OC2C1  270 ± 3  +46 ± 3
CC(C)(C)C1=CCON=C1>>CC(C)(C)C1=CCOC1=N  358 ± 3  -184 ± 3
C/C=C(/N)C(=N)OC=O>>C/C=C(/N)C#N.O=CO  92 ± 3  -1 ± 3
C/C=C(/N)C(=N)OC=O>>C/C=C1/NC(O)OC1=N  157 ± 3  -19 ± 3
C/C=C(/N)C(=N)OC=O>>CCC(N)=C=N.O=C=O  231 ± 3  -4 ± 3
C/C=C(/N)C(=N)OC=O>>CCC(=N)C(=N)OC=O  279 ± 3  -15 ± 3
C[C@]1(N)N[C@H]1F.S=C1NO1>>C[C@]1(N)[NH2+][C@H]1F.[S-]C1=NO1  22 ± 3  +6 ± 3
CCC(CC)[C@H](F)N1S[C@H]1C>>C/C=[N+](\[S-])C(F)C(CC)CC  120 ± 3  -18 ± 3
CCC(CC)[C@H](F)N1S[C@H]1C>>CCC(CC)C(F)/N=C(/C)S  196 ± 9  -79 ± 3
CCC(CC)[C@H](F)N1S[C@H]1C>>CCC(CC)C(F)/N=C(\C)S  215 ± 9  -73 ± 3
CCC(CC)[C@H](F)N1S[C@H]1C>>CCC(CC)/C(F)=N/C(C)S  240 ± 9  -88 ± 3
CCC(CC)[C@H](F)N1S[C@H]1C>>CCC(CC)C(F)N(C)C=S  254 ± 3  -87 ± 3
C=C(CN)SC.C=C=CCON>>C=C(/C=C/ON)C(C)(CN)SC  157 ± 4  -160 ± 4
C=CN(C)N(S)C(=O)ON>>C/C=[N+](/C)N([S-])C(=O)ON  88 ± 3  +55 ± 3
C=CN(C)N(S)C(=O)ON>>C=C[NH+](C)N([S-])C(=O)ON  150 ± 3  +103 ± 3
CCS[C@](C)(Cl)[C@@](C)(Br)C=O>>C=C(SCC)C(C)(Br)C=O.Cl  149 ± 3  +71 ± 3
CCS[C@](C)(Cl)[C@@](C)(Br)C=O>>Br.C=C(C=O)C(C)(Cl)SCC  226 ± 3  +76 ± 3
CCS[C@](C)(Cl)[C@@](C)(Br)C=O>>C/C(Br)=C\O.C=C(Cl)SCC  261 ± 3  +131 ± 3
CCS[C@](C)(Cl)[C@@](C)(Br)C=O>>CC(=S)C(C)(Br)C=O.CCCl  327 ± 3  +70 ± 3
CCS[C@](C)(Cl)[C@@](C)(Br)C=O>>C=C(Br)C(C)(Cl)SCC.C=O  355 ± 3  +133 ± 3